Calculated reaction energies (gas phase, electronic energies; reactants and products apart; closed-shell steps only)

**CC(=S)/C=C(\F)N(C)F**

| product | reaction energy (kcal/mol) |
|---|---|
| CC1=CC(F)(N(C)F)S1 | +3.3 ± 0.7 |
| CC(=S)C1N(C)C1(F)F | -33.6 ± 0.6 |
| C/N=C(\F)C(F)C(C)=S | -47.1 ± 0.6 |
| C=N/C(F)=C/C(C)=S.F | -36.8 ± 0.6 |


**COCCC(O)(C#N)c1ccc(Cl)cc1**

| product | reaction energy (kcal/mol) |
|---|---|
| COCCC(=O)c1ccc(Cl)cc1.[C-]#[NH+] | +29.2 ± 1.1 |
| COCCC(=O)C#N.Clc1ccccc1 | +20.4 ± 1.1 |
| CCOC.N#CC(=O)c1ccc(Cl)cc1 | +15.9 ± 1.1 |


**O=C1SC[C@@H]2C[C@@]1(/N=C\F)S2**

| product | reaction energy (kcal/mol) |
|---|---|
| F[C@H]1N=C2S[C@@H]3CS[C@]2(C3)O1 | -11.6 ± 0.8 |


**C#CCCC(=O)/C=C/C(F)(F)F**

| product | reaction energy (kcal/mol) |
|---|---|
| C=C=COC(=C)/C=C/C(F)(F)F | +19.1 ± 0.8 |
| FC(F)(F)C1C=C2CCC(=C1)O2 | +25.4 ± 0.8 |
| C#CCCC(O)=C=CC(F)(F)F | +24.8 ± 0.8 |
| C=C1CCC(=C=CC(F)(F)F)O1 | +0.1 ± 0.8 |


**CC#C/C=C/C(C)=O.c1cc[nH]c1**

| product | reaction energy (kcal/mol) |
|---|---|
| CC#C[C@@H]1[C@@H](C(C)=O)[C@@H]2C=C[C@H]1N2 | -1.5 ± 0.9 |
| CC(=O)CC=C=C(C)c1cc[nH]c1 | -22.9 ± 0.9 |


**C=CC(=O)C[SiH3].CBC**

| product | reaction energy (kcal/mol) |
|---|---|
| CB(C)C(C)C(=O)C[SiH3] | -35.4 ± 0.6 |
| C=C(B(C)C)C(=O)C[SiH3].[H][H] | +0.2 ± 0.6 |


**C=C(C)/C=C\C(=O)CC(C)=O**

| product | reaction energy (kcal/mol) |
|---|---|
| CC(=O)CC(=O)C1C=C(C)C1 | +6.3 ± 0.4 |


**BO.CC(=O)/C=C\F**

| product | reaction energy (kcal/mol) |
|---|---|
| C/C(=C/CF)OBO | -53.7 ± 0.6 |
| BOC(F)/C=C(/C)O | -15.1 ± 0.6 |
| C/C(O)=C/C(F)BO | -26.2 ± 0.6 |


**CC(=O)/C=C\Oc1ccccc1.P**

| product | reaction energy (kcal/mol) |
|---|---|
| CC(=O)C(P)COc1ccccc1 | -22.5 ± 0.9 |


**CC(=O)C(O)(C#N)CCCO**

| product | reaction energy (kcal/mol) |
|---|---|
| C=CCO.CC(=O)C(O)=C=N | +54.5 ± 0.8 |
| C=CCC(O)(C#N)C(C)=O.O | +13.6 ± 0.8 |
| C=C(O)C(O)(C#N)CCCO | +14.2 ± 0.8 |
| C=O.CCC(O)(C#N)C(C)=O | +18.6 ± 0.8 |
| CC=O.N#CC(=O)CCCO | +21.2 ± 0.8 |


**C=CC(=O)CN**

| product | reaction energy (kcal/mol) |
|---|---|
| [O-]C1=CC[NH2+]C1 | +29.9 ± 0.4 |
| C/C=C(/[O-])C=[NH2+] | +19.9 ± 0.4 |
| C=N.CC=C=O | +27.4 ± 0.4 |
| C=CC1(O)CN1 | +21.7 ± 0.4 |
| C=C/C(O)=C\N | +8.6 ± 0.4 |
| C=C=C(O)CN | +24.7 ± 0.4 |


**CC(=O)/C=C\c1ccco1**

| product | reaction energy (kcal/mol) |
|---|---|
| CC1=CC=C2OC=CC2O1 | +17.1 ± 0.4 |
| C[C@@]12O[C@@H]1C=C1OC=C[C@H]12 | +37.9 ± 0.4 |
| O=C1CC(c2ccco2)C1 | +6.4 ± 0.4 |
| O=C1C=C[C@@H]2C=C[C@@H](C1)O2 | +63.5 ± 0.4 |
| CC(=O)[C@@H]1C=C=C[C@H]1C=O | +71.2 ± 2.0 |